Calculated reactions, lowest barriers found (electronic energies, gas phase; closed-shell steps only; machine-learned potential)

# C=C(C)C1(C#N)CN1
* CC(C)=C(C#N)C=N, barrier 58.5 ± 2.1 kcal/mol   ΔE -22.0 ± 0.6 kcal/mol
* C=NC(C#N)=C(C)C, barrier 66.0 ± 0.6 kcal/mol   ΔE -16.8 ± 0.6 kcal/mol